Easiest computed reactions found for C=CC=C=O, by partner (electronic energies, gas phase; relative to separate molecules; machine-learned potential)

barrier and reaction energy in kcal/mol
hydrogen cyanide → O=C1C=CCC=N1   24.1 ± 0.5   -35.2 ± 0.5
phosphine → C/C=C\C(=O)P   34.8 ± 0.4   -24.9 ± 0.4
hydrogen fluoride → C/C=C\C(=O)F   27.9 ± 0.4   -30.6 ± 0.4
methanethiol → C/C=C\C(=O)SC   21.4 ± 0.5   -35.0 ± 0.5
trimethylphosphine → C/C=C\C(=O)CP(C)C   53.3 ± 0.6   -27.0 ± 0.6
boron trifluoride → C=CC(B(F)F)C(=O)F   20.0 ± 0.6   5.3 ± 0.6
hydrazine → C=CCC(=O)NN   34.1 ± 0.5   -40.3 ± 0.5
methyl vinyl ether → COC1CC=CC(=O)C1   23.0 ± 0.4   -48.2 ± 0.4
furan → O=C1C=CC[C@H]2OC=C[C@@H]12   29.1 ± 0.4   -32.7 ± 0.4
silane → C=CC([SiH3])C=O   26.9 ± 0.4   -27.1 ± 0.4
formic acid → O=C1C=CCC(O)O1   25.6 ± 0.3   -30.9 ± 0.3
methyl azide → CN1N=NCC1C=C=O   19.7 ± 0.6   -24.9 ± 0.6
phenol → C[C@H](C=C=O)[C@@H]1C=CC=CC1=O   27.8 ± 0.5   -3.2 ± 0.5
water → C/C=C\C(=O)O   26.3 ± 0.2   -36.3 ± 0.3
hydrogen chloride → C/C=C\C(=O)Cl   18.2 ± 0.4   -27.2 ± 0.4
isoprene → CC1=CCC(C=C=O)CC1   23.2 ± 0.4   -40.8 ± 0.4
hydroxyborane → O=C=CCCBO   15.6 ± 0.5   -30.1 ± 0.5
dimethylborane → CB(C)C/C=C\C=O   8.9 ± 0.6   -32.6 ± 0.6
imidazole → C=C/C=C(/[O-])n1cc[nH+]c1   6.0 ± 0.7   1.6 ± 0.7
pyridine → O=C=C[C@H]1C[C@H]2C=C[C@@H]1N=C2   31.9 ± 0.8   -1.9 ± 0.8
ethanol → C/C=C\C(=O)OCC   19.7 ± 0.3   -40.4 ± 0.3